Isomers, calculated energies in kcal/mol (electronic energies, gas phase; best shapes found; from a machine-learned potential, ±0.6 kcal/mol)

isomer,energy
CC1NC(=O)C=C1F,0.0
CC(N)C(F)=C=C=O,43.2
C[C@H]1N[C@@]1(F)C=C=O,43.6
CC1NC(O)=C=C1F,51.7

---

isomer,energy
O=C=C(CCl)C1=NC1,0.0
[C-]#[N+]CC#COCCl,29.5
ClCOC#CC1=NC1,43.6
ClCOC=C=C1C=N1,44.6
ClC1OC1=C=C1CN1,53.2